Calculated relative energies of isomers, eV (gas phase, no zero-point energy; best shapes found; ±0.02 eV)

CN[C@@](O)(SS)[C@H](C)OC  0.00
CO[C@@H](C)[C@](C)(NO)SS  1.35
CO[C@@H](C)[C@](C)([NH2+][O-])SS  2.15

C=C1CCC(Cl)SS1  0.00
SC1=CSC(Cl)CC1  0.03
S=C1CCC(Cl)SC1  0.04
SC1=CCC(Cl)SC1  0.12
S=CC(=S)CCCCl  0.72
C=C(S)CCC(=S)Cl  0.74
S=C(CS)C/C=C\Cl  0.80

COC=C=CP  0.00
C#CC(P)OC  0.26
C#CC=[PH2]OC  0.28

CC1=C(C)C(CS)CC1  0.00
C=C(C)[C@@H](C)[C@]1(C)CS1  0.63
C=C(C)/C(C)=C(\C)CS  0.79
C=C(CS)C(C)=C(C)C  0.82
CC1=C(C)C(C)(CS)C1  0.86